Isomers, calculated energies in kcal/mol (gas phase, no zero-point energy; best shapes found; from a machine-learned potential, ±0.6 kcal/mol)

O=CNNC(O)F  0.0
O[C@H]1NN[C@@H](F)O1  7.7
NNC(F)OC=O  7.8

CCC(=C(C)C)C(O)OC  0.0
CC[C@]1(C(C)C)O[C@H]1OC  9.0
CC[C@]1(C(C)C)O[C@@H]1OC  9.2

CNC(=O)N(C)C=P  0.0
C/N=C(/O)N(C)C=P  19.8
C/N=C1/OC(P)N1C  36.1

CC#C/C(Cl)=C(/N)F  0.0
C=C=C=C(Cl)C(N)F  12.1
CC#C[C@]1(Cl)N[C@@H]1F  20.9

CCC[SiH](C)C  0.0
CC[SiH](C)CC  2.9
CCC(C)[SiH2]C  11.7

CC1=C/C(=C/Cl)C(O)P1  0.0
C=C1C=C(CCl)C(O)P1  0.9
C=C1P[C@H](O)C(=C)[C@@H]1Cl  8.4
CC(=P)/C=C(\C=O)CCl  10.8
C=C(P)/C=C(\C=O)CCl  14.3
C=C(/C=C/CCl)PC=O  14.9
O/C=C(/C=C1/CP1)CCl  23.9